Computed reactions and their energies (gas phase, no zero-point energy; products apart; machine-learned potential, ±0.6 kcal/mol)

# CCC(NP)C(C)(C)Br
- Br.C=C(C)C(CC)NP: reaction energy 24 kcal/mol  (loss of hydrogen bromide)
- CCCC(C)(C)Br.N=P: reaction energy 22 kcal/mol
- CC(C)Br.CC/C=N/P: reaction energy 20 kcal/mol
- CC(C)Br.CC/C=N\P: reaction energy 22 kcal/mol